Loss of nitrogen, calculated barrier and reaction energy (gas phase, no zero-point energy; products apart; closed-shell steps only)

(barrier, reaction energy; eV)
C#CC(N=N)/C(N)=N/CO | C#C/C=C(\N)NCO.N#N | 0.28 ± 0.03 | -2.43 ± 0.03
C#CC(N=N)/C(N)=N/CO | C=C=C/C(N)=N/CO.N#N | 0.46 ± 0.03 | -2.66 ± 0.03
N=NC1(S)COCO1 | N#N.OCOC[C]S | 1.54 ± 0.02 | -0.06 ± 0.03
CC1=C(Cl)CN=N1 | CC1=C(Cl)C1.N#N | 2.62 ± 0.09 | 0.06 ± 0.02
N=NC(=O)CO | N#N.O[C]CO | 1.23 ± 0.02 | 0.04 ± 0.02
N#CSN=N | N#CS.N#N | 0.74 ± 0.02 | -2.59 ± 0.02